Computed reactions and their energies (electronic energies, gas phase; relative to the pair in contact; products in contact)

reactant: COOCC[NH2:1].[NH2-:2]
product: COOCC[NH-:1].[NH3:2]
bonds: broken N1–H3; formed H3–N2
reaction energy: 13 ± 2 kJ/mol

reactant: NCC[O:3][O:2][CH3:1].[NH2-:4]
product: NCC[O:3][CH2:1][O-:2].[NH3:4]
bonds: broken C1–H5, O2–O3; formed C1–O3, H5–N4
reaction energy: -348 ± 2 kJ/mol

reactant: C[O:1][O:2][CH2:3]CN.[NH2-:4]
product: C[O-:1].NC[CH:3]=[O:2].[NH3:4]
bonds: broken O1–O2, C3–H5; formed H5–N4
reaction energy: -331 ± 2 kJ/mol

reactant: C[O:1][O:2]CCN.[NH2-:3]
product: C[O-:1].NCC[O:2][NH2:3]
bonds: broken O1–O2; formed O2–N3
reaction energy: -86 ± 2 kJ/mol

reactant: C[O:1][O:2][CH3:3].[NH2-:4]
product: C[O:1][CH2:3][O-:2].[NH3:4]
bonds: broken O1–O2, C3–H5; formed O1–C3, H5–N4
reaction energy: -370 ± 1 kJ/mol

reactant: C[O:1][O:2][CH3:3].[NH2-:4]
product: C[O-:1].[NH3:4].[O:2]=[CH2:3]
bonds: broken O1–O2, C3–H5; formed H5–N4
reaction energy: -321 ± 1 kJ/mol

reactant: CO[O:1][CH3:2].[NH2-:3]
product: CO[O-:1].[CH3:2][NH2:3]
bonds: broken O1–C2; formed C2–N3
reaction energy: -116 ± 1 kJ/mol

reactant: C[O:1][O:2][CH2:3][Si:4](C)(C)C.[N-]=[N+]=[N-:5]
product: C[O:1][CH2:3][O-:2].C[Si:4](C)(C)[N:5]=[N+]=[N-]
bonds: broken O1–O2, C3–Si4; formed O1–C3, Si4–N5
reaction energy: -212 ± 3 kJ/mol

reactant: C[Si](C)(C)[CH2:3][O:2][O:1]C.[N-]=[N+]=[N-]
product: C[OH:1].C[Si](C)(C)[CH:3]=[O:2].[N-]=[N+]=[N-]
bonds: broken O1–O2, C3–H4; formed O1–H4
reaction energy: -233 ± 3 kJ/mol

reactant: NCC[O:1][O:2][CH3:3].[N-]=[N+]=[N-]
product: NCC[OH:1].[N-]=[N+]=[N-].[O:2]=[CH2:3]
bonds: broken O1–O2, C3–H4; formed O1–H4
reaction energy: -234 ± 3 kJ/mol

reactant: [Br-].[CH3:1][O:2][O:3][CH3:4]
product: [Br-].[CH3:1][OH:2].[O:3]=[CH2:4]
bonds: broken C1–H5, O2–O3, C4–H6; formed C1–H6, O2–H5
reaction energy: -254 ± 2 kJ/mol

reactant: CO[O:1][CH3:2].[Br-:3]
product: CO[O-:1].[CH3:2][Br:3]
bonds: broken O1–C2; formed C2–Br3
reaction energy: 175 ± 2 kJ/mol

reactant: C1CC(C[O:3][O:2][CH3:1])C1.[Cl-]
product: C1CC(C[O:3][CH2:1][OH:2])C1.[Cl-]
bonds: broken C1–H4, O2–O3; formed C1–O3, O2–H4
reaction energy: -298 ± 3 kJ/mol

reactant: C[O:1][O:2][CH2:3]C1CCC1.[Cl-:4]
product: C1CC([CH:3]=[O:2])C1.C[O-:1].[ClH:4]
bonds: broken O1–O2, C3–H5; formed H5–Cl4
reaction energy: -45 ± 3 kJ/mol

reactant: C[O:1][O:2][CH2:3]C1CCC1.[Cl-]
product: C1CC([CH:3]=[O:2])C1.C[OH:1].[Cl-]
bonds: broken O1–O2, C3–H4; formed O1–H4
reaction energy: -277 ± 3 kJ/mol

reactant: C1CC(C[O:3][O:2][CH3:1])C1.[Cl-]
product: C1CC(C[OH:3])C1.[CH2:1]=[O:2].[Cl-]
bonds: broken C1–H4, O2–O3; formed O3–H4
reaction energy: -255 ± 3 kJ/mol

reactant: C[O:1][O:2]CC1CCC1.[Cl-:3]
product: C1CC(C[O-:2])C1.C[O:1][Cl:3]
bonds: broken O1–O2; formed O1–Cl3
reaction energy: 130 ± 3 kJ/mol

reactant: C1CC(CO[O:2][CH3:1])C1.[Cl-:3]
product: C1CC(CO[O-:2])C1.[CH3:1][Cl:3]
bonds: broken C1–O2; formed C1–Cl3
reaction energy: 161 ± 3 kJ/mol